Easiest calculated reactions found for Fc1ccco1, by partner (gas phase, no zero-point energy; relative to separate molecules; machine-learned potential, ±0.03 eV)

barrier and reaction energy in eV
1,3-butadiene → C=C[C@H]1C[C@H]2C=C[C@]1(F)O2   0.97   -0.75
nitrone → CN(O)Cc1ccoc1F   1.39   -0.94
furan → FC1=C[C@H]2[C@@H](O1)[C@H]1C=C[C@@H]2O1   1.25   -0.06
vinyl alcohol → O[C@H]1C[C@@]2(F)C=C[C@@H]1O2   1.05   -0.78
diazomethane → F[C@]12CN=N[C@H]1C=CO2   0.84   -1.22
hydroxyborane → OBC1C=C(F)OC1   1.13   -0.76
phosphaethene → F[C@]12C=C[C@H](CP1)O2   0.37   -1.05
phosphine → FC1(P)C=CCO1   1.75   -0.53
hydrogen bromide → FC1(Br)C=CCO1   0.82   -0.41
borane → B[C@H]1C=C[C@H](F)O1   0.73   -0.97